Isomers, calculated energies in kcal/mol (electronic energies, gas phase; best shapes found; ±0.6 kcal/mol)

isomer,energy
F[C@@H]1CC[C@H](S)CS1,0
F[C@@H]1C[C@H](CS)CS1,4
FC[C@H]1C[C@H](S)CS1,5
C=C(S)CCC(F)S,21
CCC(F)SCC=S,21
CSC(F)CCC=S,22

---

isomer,energy
C=C(CC(C)C)C(=O)O,0
C[C@@H]1CC(=O)[C@@H](CO)C1,3
CC(C)CC1COC1=O,10
CC(C)CC(=C=O)CO,27
CC(C)CC1=C(O)OC1,43

---

isomer,energy
NC1=CC(O)/C(=C\O)C1,0
C=C(N)C/C(C=O)=C/O,2
N=C1C/C(=C/O)C(O)C1,2
CC1(N)CC1(C=O)C=O,11
N[C@@]12C[C@@H](O)[C@]1(C=O)C2,23
NC1(CC=O)C/C1=C/O,36

---

isomer,energy
NCc1ccc(C(F)(F)F)cc1,0
FC(F)(F)C1=CCC2(C=C1)CN2,41
FC(F)(F)C1=C[C@@H]2NC[C@H]2C=C1,56

---

isomer,energy
C=C/N=C(/C)C#CC,0
CC1=C=C(C)N=CC1,12
CC1=NC(C)CC#C1,23

---

isomer,energy
CC#C/C=C/C=O,0
CC#CCC=C=O,6
C=C=C=CCC=O,17
O=C/C=C/C1=CC1,23
CC#CC=C=CO,27
CC#CC1C=CO1,32

---

isomer,energy
FC1CCSC1,0
FCCC1CS1,16
FCC1CSC1,19
C=C(CF)CS,21

---

isomer,energy
CC1=NC(=S)[C@@H]2N[C@H]12,0
CC1=CC23N[S+]2C3[N-]1,15
CC1=CC2NSC2=N1,19
CC1=NC2=C(C1)NS2,21
CC1=N[C@@]23SN2[C@H]3C1,28

---

isomer,energy
CB1CC[C@@H](C=N)[C@H](C)C1,0
CB1CC/C(=C/N)C(C)C1,2
C[C@@H]1CB2CC[C@H]1[C@H](N)C2,5
C/C=C(\C=N)CCB(C)C,17
C=C(C)/C(=C\N)CCBC,26

---

isomer,energy
N#CC/C=C/C=O,0
N#C/C=C/C=C\O,3
N#CCC=C=CO,25
N#CCC1C=CO1,25
C=C/C=C\OC#N,28
O=CC1=CC[C]N1,34
O=C/C=C/C1C=N1,40